Calculated reactions, lowest barriers found (gas phase, electronic energies; products apart; closed-shell steps only)

product, reaction energy, barrier (kcal/mol)

# O=C(Nc1ccc(F)cc1)Nc1ccc(Cl)cc1
O=C(/N=C1\C=CC(Cl)=CC1)Nc1ccc(F)cc1	27.4 ± 1.3	77.2 ± 1.3

# O=C(NB(O)O)Nc1ccc(C(F)(F)F)cc1
[O-]/C(=N\c1ccc(C(F)(F)F)cc1)[NH2+]B(O)O	35.7 ± 1.2	56.2 ± 1.2
OB(O)/N=C(/O)Nc1ccc(C(F)(F)F)cc1	20.6 ± 1.2	56.7 ± 1.2
Nc1ccc(C(F)(F)F)cc1.O=C=NB(O)O	22.5 ± 1.2	58.6 ± 1.2

# CSNC(=O)NC(=O)O
CSN=C=O.N=C(O)O	42.3 ± 0.6	40.6 ± 0.6
CSN/C(O)=N\C(=O)O	14.0 ± 0.6	43.0 ± 0.6
CS/N=C(/O)NC(=O)O	19.2 ± 0.6	49.8 ± 0.6
CSN.O=C=NC(=O)O	31.9 ± 0.6	57.7 ± 0.6
CSN=C=O.NC(=O)O	23.7 ± 0.6	61.0 ± 0.6
CSNC(=O)N=C=O.O	26.7 ± 0.6	62.6 ± 0.6

# C[Si](C)(C)NC(=O)NBr
C[Si](C)(C)OC(=N)NBr	4.2 ± 0.6	23.9 ± 0.6
C[Si](C)(C)N/C(O)=N\Br	4.4 ± 0.6	37.0 ± 0.6
C[Si](C)(C)[NH2+]/C([O-])=N/Br	25.1 ± 0.6	45.1 ± 0.6
C[Si](C)(C)/N=C(/O)NBr	16.5 ± 0.6	47.2 ± 0.6
C[Si](C)(C)N=C=O.NBr	8.0 ± 0.6	48.2 ± 0.6

# CC#CNC(=O)NN(C)C
CC#CN.CN(C)N=C=O	27.6 ± 0.7	52.0 ± 0.7
CC=C=NC(=O)NN(C)C	-5.1 ± 0.7	74.9 ± 0.7
C=NC.CC#CNC(N)=O	-9.2 ± 0.7	77.2 ± 2.2

# Cc1ccc(NC(N)=O)cc1
Cc1ccc(/N=C(\N)O)cc1	11.7 ± 0.8	42.8 ± 0.8
Cc1ccc(N=C=O)cc1.N	21.3 ± 0.8	47.3 ± 0.8
Cc1ccc(N)cc1.N=C=O	20.5 ± 0.8	51.1 ± 0.8
CC1=CCC(=N)C=C1.N=C=O	46.7 ± 0.8	74.9 ± 0.8
CC1=CC/C(=N/C(N)=O)C=C1	28.1 ± 0.8	78.5 ± 0.8
CC1=C[C@H]2NC(=O)N[C@@H]2C=C1	28.8 ± 0.8	94.7 ± 0.8

# CC(=O)NNC(=O)NCl
C/C(O)=[NH+]/N=C(\[O-])NCl	10.3 ± 0.6	17.4 ± 0.7
C/C([O-])=N/N/C(O)=[NH+]/Cl	21.9 ± 0.6	25.6 ± 0.6
CC(=O)NN/C(O)=N\Cl	5.2 ± 0.6	41.0 ± 0.6
CC(=O)N[NH2+]/C([O-])=N/Cl	18.6 ± 0.6	42.9 ± 0.6

# COCNC(=O)NC(C)C
COC/N=C(\[O-])[NH2+]C(C)C	33.0 ± 0.7	49.7 ± 0.7
COC[NH2+]/C([O-])=N/C(C)C	34.6 ± 0.7	52.0 ± 0.7
C=CC.COCNC(=N)O	36.9 ± 0.7	64.5 ± 0.7
C=CC.COCNC(N)=O	21.1 ± 0.7	84.6 ± 0.7
CO/C=N/C(=O)NC(C)C.[H][H]	23.2 ± 0.7	97.9 ± 0.7